Computed activation energies (electronic energies, gas phase; ±0.6 kcal/mol)

# C[C@]1(F)C(=C=S)[C@H]1N
1. CC(=C=C=S)C=N.F; barrier 24 kcal/mol
2. CC(F)(C#CS)C=N; barrier 24 kcal/mol
3. C=C(F)C(N)C#CS; barrier 36 kcal/mol
4. C=C(F)C(N)C=C=S; barrier 62 kcal/mol